Calculated reactions, lowest barriers found (electronic energies, gas phase; products apart; closed-shell steps only)

Reactions of CC1(C)NCOC1N
1. C=NC(C)(C)C(N)O; reaction energy 9.4 ± 0.6 kcal/mol, Ea = 54.0 ± 0.6 kcal/mol
2. CC(C)(C=N)NCO; reaction energy 12.9 ± 0.6 kcal/mol, Ea = 55.3 ± 0.6 kcal/mol
3. C.CC1=NCOC1N; reaction energy 9.7 ± 0.6 kcal/mol, Ea = 84.7 ± 2.1 kcal/mol  (loss of methane)
4. C[C-](C)[NH2+]COC=N; reaction energy 77.2 ± 0.6 kcal/mol, Ea = 85.4 ± 0.6 kcal/mol
5. CC1(C)N=COC1N.[H][H]; reaction energy 18.4 ± 0.6 kcal/mol, Ea = 86.1 ± 0.6 kcal/mol  (loss of hydrogen)
6. CC(C)NCOC=N; reaction energy 6.6 ± 0.6 kcal/mol, Ea = 96.4 ± 0.6 kcal/mol

Reactions of CN=C=NN(C)C=O
1. C=NC=O.CNC#N; reaction energy 0.3 ± 0.6 kcal/mol, Ea = 48.3 ± 0.6 kcal/mol
2. CN=C=O.CNC#N; reaction energy -19.7 ± 0.6 kcal/mol, Ea = 60.8 ± 0.6 kcal/mol

Reactions of O=C=C(Cl)C1=NCC1
1. C=NC(=C)C(Cl)=C=O; reaction energy -2.4 ± 0.6 kcal/mol, Ea = 34.4 ± 0.6 kcal/mol  (ring opening)
2. C=C.N#CC(Cl)=C=O; reaction energy 7.8 ± 0.6 kcal/mol, Ea = 56.5 ± 2.1 kcal/mol  (retro-[2+2] cycloaddition)
3. O=C/C(Cl)=C1\C2CN12; reaction energy 26.3 ± 0.6 kcal/mol, Ea = 65.3 ± 0.6 kcal/mol
4. O=C/C(Cl)=C1/CC=N1; reaction energy -3.5 ± 0.6 kcal/mol, Ea = 77.4 ± 0.6 kcal/mol  ([1,5] hydrogen shift)
5. O=C/C(Cl)=C1\CC=N1; reaction energy -2.5 ± 0.6 kcal/mol, Ea = 82.5 ± 0.6 kcal/mol  ([1,5] hydrogen shift)

Reactions of C=C(CC)B(O)ON
1. C=C(CC)B(O)[NH2+][O-]; reaction energy 32.8 ± 0.6 kcal/mol, Ea = 40.5 ± 0.6 kcal/mol  ([1,2] shift of a group)
2. C=C(BO)CC.N=O; reaction energy 71.5 ± 0.6 kcal/mol, Ea = 98.4 ± 0.6 kcal/mol